Calculated reaction path (electronic energies, gas phase; ±0.6 kcal/mol)

COCNC(C)N1CC1 → C=NC(C)N1CC1.CO (loss of methanol)

Start (Å)
C 1.471 -0.927 2.631
O 0.841 0.044 1.830
C 1.549 0.239 0.608
N 0.888 1.172 -0.237
C -0.477 0.844 -0.620
C -1.014 1.970 -1.479
N -0.468 -0.393 -1.391
C -0.726 -1.603 -0.603
C -1.782 -1.028 -1.463
H 1.498 -1.900 2.129
H 0.897 -1.016 3.549
H 2.496 -0.635 2.880
H 2.551 0.615 0.832
H 1.640 -0.718 0.088
H 0.905 2.093 0.180
H -1.119 0.715 0.267
H -0.390 2.075 -2.364
H -2.037 1.763 -1.786
H -1.008 2.907 -0.925
H -0.188 -2.482 -0.926
H -0.833 -1.476 0.467
H -2.604 -0.528 -0.966
H -2.021 -1.486 -2.412

Saddle point (Å), 55.0 kcal/mol above the start
C 1.481 -0.391 3.232
O 1.173 -0.021 1.928
C 1.760 0.114 -0.269
N 0.777 0.946 -0.152
C -0.555 0.722 -0.715
C -0.968 1.911 -1.557
N -0.552 -0.485 -1.508
C -0.774 -1.703 -0.714
C -1.859 -1.141 -1.548
H 1.429 -1.480 3.377
H 0.778 0.052 3.952
H 2.488 -0.074 3.542
H 2.668 0.326 0.261
H 1.693 -0.690 -0.988
H 0.801 1.320 0.822
H -1.216 0.623 0.156
H -0.302 2.007 -2.411
H -1.986 1.775 -1.915
H -0.926 2.826 -0.967
H -0.235 -2.572 -1.062
H -0.824 -1.577 0.360
H -2.676 -0.645 -1.038
H -2.111 -1.600 -2.492

Product (Å), 7.6 kcal/mol from the start
C 0.943 1.646 3.358
O 0.290 1.937 2.142
C 1.970 -0.408 -0.546
N 0.974 0.173 -0.017
C -0.351 -0.016 -0.588
C -0.845 1.319 -1.112
N -0.387 -1.010 -1.651
C -0.591 -2.381 -1.181
C -1.698 -1.628 -1.816
H 0.931 0.576 3.585
H 0.413 2.168 4.151
H 1.981 1.988 3.359
H 2.949 -0.240 -0.110
H 1.885 -1.055 -1.415
H 0.680 1.379 1.450
H -0.987 -0.330 0.252
H -0.210 1.645 -1.934
H -1.867 1.220 -1.476
H -0.822 2.064 -0.320
H -0.068 -3.145 -1.738
H -0.643 -2.533 -0.109
H -2.493 -1.279 -1.168
H -1.986 -1.844 -2.833

Bond lengths, start to saddle to product (Å; atoms in order): O2–C3 1.43, 2.28, 3.94; N4–H15 1.01, 1.04, 1.92; O2–H15 2.63, 1.78, 0.97


NC([SiH3])/C=C1/CCCO1 → C=C1CCCO1.N=C[SiH3]

Start (Å)
N 2.972 -0.206 0.837
C 1.821 0.377 0.128
Si 2.461 1.163 -1.460
C 0.701 -0.580 -0.156
C -0.591 -0.307 0.037
C -1.792 -1.169 -0.228
C -2.825 -0.559 0.719
C -2.423 0.906 0.684
O -0.995 0.900 0.552
H 3.388 -0.940 0.277
H 2.657 -0.648 1.693
H 1.431 1.191 0.742
H 3.141 0.108 -2.247
H 1.340 1.702 -2.255
H 3.427 2.241 -1.176
H 0.952 -1.549 -0.570
H -1.591 -2.221 -0.051
H -2.115 -1.050 -1.264
H -3.854 -0.719 0.404
H -2.698 -0.957 1.725
H -2.855 1.418 -0.180
H -2.667 1.460 1.586

Saddle point (Å), 75.1 kcal/mol above the start
N 2.614 -0.167 0.661
C 1.752 0.690 -0.191
Si 2.733 1.331 -1.654
C 0.742 -0.405 -0.512
C -0.639 -0.252 -0.202
C -1.639 -1.357 -0.026
C -2.487 -0.844 1.143
C -2.379 0.659 0.951
O -1.049 0.870 0.443
H 1.270 -1.147 0.281
H 2.305 -0.020 1.625
H 1.266 1.506 0.349
H 3.285 0.180 -2.395
H 1.854 2.100 -2.567
H 3.830 2.208 -1.203
H 0.952 -0.947 -1.432
H -1.157 -2.313 0.167
H -2.250 -1.468 -0.926
H -3.516 -1.195 1.119
H -2.038 -1.132 2.092
H -3.092 1.024 0.210
H -2.474 1.241 1.862

Product (Å), 19.9 kcal/mol from the start
N 3.432 -0.108 0.898
C 2.341 0.425 0.485
Si 2.371 1.604 -0.984
C -0.226 -1.448 -1.599
C -0.930 -0.767 -0.696
C -2.007 -1.283 0.219
C -2.005 -0.239 1.334
C -1.641 1.016 0.557
O -0.730 0.571 -0.460
H -0.417 -2.503 -1.715
H 3.248 -0.714 1.700
H 1.383 0.208 0.968
H 3.764 2.019 -1.235
H 1.821 0.927 -2.173
H 1.538 2.789 -0.694
H 0.538 -0.981 -2.200
H -1.804 -2.297 0.553
H -2.969 -1.278 -0.299
H -2.954 -0.156 1.856
H -1.224 -0.465 2.061
H -2.516 1.464 0.079
H -1.127 1.772 1.146

Bond lengths, start to saddle to product (Å; atoms in order): N1–H10 1.01, 1.71, 5.23; C2–C4 1.50, 1.52, 3.80; C4–H10 2.75, 1.21, 1.08